Isomers by computed energy, kcal/mol (electronic energies, gas phase; best shapes found; ±0.6 kcal/mol)

N/C=N\C(=O)C(O)ON  0.0
NOC(O)C1=NCNO1  47.1
O[C@H]1ON[C@]12NCNO2  59.6
NOC([O-])C1=[NH+]CNO1  77.8

NCc1c(O)coc1Cl  0.0
NCC(=C=O)/C(O)=C/Cl  13.1
OC1=C2CN[C@H]2O[C@H]1Cl  35.6
NCC1=C(O)C(Cl)O[C]1  51.6
NCC1=C(O)[C@]2(Cl)O[C@H]12  62.1